Computed reactant, transition state and product (electronic energies, gas phase; ±0.7 kcal/mol)

CCC1CC(O)=CS1 → CC[C@H]1C[C@@]1(O)C=S ([1,3] shift of a group)

18
reactant, positions in Å
C -1.0 -2.1 -0.0
C 0.4 -1.7 -0.3
C 0.8 -0.3 0.1
C 0.0 0.8 -0.7
C 0.0 2.0 0.2
O -0.3 3.2 -0.3
C 0.3 1.8 1.5
S 0.6 0.1 1.8
H -1.2 -3.2 -0.2
H -1.3 -1.9 1.0
H -1.7 -1.6 -0.7
H 0.7 -1.9 -1.3
H 1.1 -2.4 0.3
H 1.9 -0.1 -0.2
H 0.5 1.0 -1.7
H -1.0 0.5 -0.9
H -0.3 3.2 -1.3
H 0.3 2.5 2.2

18
transition state, 58 kcal/mol above the reactant
C -0.8 -2.1 -0.3
C 0.6 -1.7 -0.4
C 0.8 -0.2 -0.5
C -0.2 0.8 -0.7
C 0.0 1.9 0.4
O 0.2 3.2 0.0
C 0.1 1.6 1.7
S 0.2 0.0 2.4
H -0.8 -3.2 -0.3
H -1.3 -1.7 0.6
H -1.4 -1.8 -1.2
H 1.1 -2.1 -1.3
H 1.2 -2.0 0.4
H 1.8 0.2 -0.5
H -0.2 1.3 -1.7
H -1.2 0.4 -0.5
H -0.2 3.3 -0.9
H 0.0 2.4 2.4

18
product, +23 kcal/mol relative to the reactant
C -0.2 -2.2 -1.2
C 0.4 -1.2 -0.2
C 0.2 0.2 -0.6
C -1.1 0.9 -0.2
C 0.2 1.4 0.4
O 0.8 2.5 -0.2
C 0.5 1.2 1.8
S -0.3 0.3 2.9
H -0.1 -3.2 -0.9
H -1.3 -2.0 -1.2
H 0.2 -2.1 -2.2
H 1.5 -1.4 -0.1
H -0.0 -1.4 0.8
H 0.6 0.5 -1.5
H -1.5 1.6 -1.0
H -1.8 0.4 0.4
H 0.3 3.3 0.1
H 1.4 1.7 2.1

Bond lengths, start to saddle to product (Å; atoms in order): C3-S8 1.84, 3.03, 3.51; C3-C5 2.42, 2.38, 1.52


C[C@@]1(Cl)CCC[C@@H]1NO → C=C1CCCC1NO.Cl (loss of hydrogen chloride)

21
reactant, positions in Å
C -1.2 -1.7 0.5
C -0.1 -0.7 0.3
Cl 0.9 -0.5 1.9
C 0.9 -1.0 -0.8
C 1.6 0.3 -1.1
C 0.7 1.4 -0.7
C -0.6 0.7 -0.1
N -1.4 1.6 0.7
O -0.6 2.2 1.8
H -1.9 -1.3 1.3
H -0.8 -2.6 0.8
H -1.8 -1.8 -0.4
H 0.3 -1.3 -1.7
H 1.5 -1.8 -0.5
H 2.5 0.3 -0.5
H 1.9 0.3 -2.2
H 1.1 2.1 0.1
H 0.4 2.1 -1.5
H -1.3 0.5 -1.0
H -2.1 1.0 1.2
H -0.2 1.5 2.3

21
transition state, 46 kcal/mol above the reactant
C -1.2 -1.6 0.5
C -0.4 -0.7 -0.2
Cl 1.3 -0.7 2.1
C 0.7 -0.9 -1.1
C 1.5 0.3 -1.2
C 0.6 1.5 -0.6
C -0.7 0.8 -0.2
N -1.4 1.5 0.9
O -0.6 1.8 2.0
H -2.1 -1.3 1.0
H -0.3 -1.5 1.4
H -1.1 -2.6 0.2
H 0.2 -1.2 -2.1
H 1.2 -1.8 -0.8
H 2.4 0.2 -0.5
H 1.9 0.5 -2.2
H 1.0 1.9 0.2
H 0.4 2.3 -1.4
H -1.4 0.9 -1.1
H -2.2 0.9 1.2
H -0.0 1.0 2.2

21
product, +17 kcal/mol relative to the reactant
C -1.2 -1.5 0.4
C -0.6 -0.6 -0.3
Cl 1.7 -1.7 2.5
C 0.7 -0.8 -1.1
C 1.4 0.6 -0.9
C 0.2 1.6 -1.0
C -1.0 0.9 -0.3
N -1.3 1.5 1.0
O -0.2 1.3 1.9
H -2.1 -1.3 0.9
H 0.7 -1.8 1.6
H -0.9 -2.6 0.3
H 0.5 -0.9 -2.2
H 1.3 -1.6 -0.8
H 1.9 0.6 0.1
H 2.2 0.8 -1.7
H 0.5 2.5 -0.5
H 0.0 1.8 -2.0
H -1.9 1.0 -0.9
H -2.1 1.0 1.4
H -0.0 0.4 2.0

Bond lengths, start to saddle to product (Å; atoms in order): C1-H11 1.09, 1.19, 2.33; C2-Cl3 1.82, 2.86, 3.75; Cl3-H11 2.86, 1.93, 1.28


C=C=C/[NH+]=C(/C)OC(C)=O → C=C(/C=[NH+]/C(C)=O)C(C)=O ([1,5] shift of a group)

20
reactant, positions in Å
C 0.7 0.0 1.3
C 1.6 -0.3 2.2
C 2.5 -0.7 3.1
N 0.0 -1.0 0.6
C -0.9 -0.8 -0.4
C -1.6 -1.9 -1.0
O -1.2 0.4 -0.8
H 0.4 1.0 1.2
H 2.2 -0.9 4.1
H 3.5 -0.7 2.8
H 0.2 -1.9 0.8
H -1.3 -1.9 -2.1
H -1.3 -2.9 -0.6
H -2.6 -1.7 -0.9
C -0.7 2.5 -1.8
C -0.1 1.2 -1.4
O 0.9 0.8 -1.6
H 0.0 3.1 -2.3
H -1.6 2.4 -2.5
H -1.1 3.1 -0.9

20
transition state, 24 kcal/mol above the reactant
C -0.4 0.1 1.0
C 0.7 0.2 1.6
C 1.7 0.3 2.5
N -0.8 -1.1 0.3
C -1.4 -0.9 -0.9
C -2.0 -2.2 -1.5
O -1.5 0.2 -1.4
H -1.1 0.9 0.8
H 1.6 0.0 3.5
H 2.7 0.7 2.1
H -0.5 -2.0 0.6
H -2.3 -2.0 -2.5
H -1.2 -3.0 -1.6
H -2.8 -2.6 -0.9
C 1.1 2.3 -0.5
C 1.2 0.9 -0.5
O 1.6 -0.1 -1.0
H 1.6 2.7 -1.4
H -0.0 2.5 -0.6
H 1.4 2.7 0.4

20
product, -23 kcal/mol relative to the reactant
C -0.9 0.4 0.3
C 0.4 0.9 0.8
C 0.2 2.0 1.6
N -0.9 -0.6 -0.5
C -2.2 -1.1 -1.0
C -2.1 -2.3 -1.9
O -3.2 -0.6 -0.6
H -1.8 0.8 0.6
H -0.7 2.4 1.9
H 1.1 2.5 2.1
H -0.0 -1.0 -0.8
H -3.1 -2.5 -2.3
H -1.4 -2.0 -2.8
H -1.7 -3.1 -1.4
C 2.9 1.0 0.9
C 1.7 0.4 0.4
O 1.7 -0.6 -0.3
H 3.8 0.4 0.5
H 3.0 2.0 0.6
H 3.0 1.0 2.0

Bond lengths, start to saddle to product (Å; atoms in order): O7-C16 1.45, 2.93, 5.09; C2-C16 4.33, 2.31, 1.50